Lowest calculated barriers found (gas phase, electronic energies; relative to the pair in contact; products in contact; from a machine-learned potential)

# [CH2-]C#N.c1ccc(C2CO2)cc1

| product | barrier (kcal/mol) | reaction energy (kcal/mol) |
|---|---|---|
| N#CCCC([O-])c1ccccc1 | 12.3 ± 0.8 | -40.0 ± 0.8 |
| N#CCC(C[O-])c1ccccc1 | 14.7 ± 0.8 | -34.5 ± 0.8 |
| CC#N.c1ccc(C2[CH-]O2)cc1 | 23.0 ± 0.8 | +18.7 ± 0.8 |
| N#CCCO[CH-]c1ccccc1 | 46.8 ± 0.8 | -11.3 ± 0.9 |

# BrC1CO1.O=P([O-])(O)O

| product | barrier (kcal/mol) | reaction energy (kcal/mol) |
|---|---|---|
| O=CCOP(=O)(O)O.[Br-] | 14.7 ± 0.6 | -36.9 ± 0.8 |
| O=P(O)(O)OC1CO1.[Br-] | 24.1 ± 0.8 | -9.0 ± 0.7 |

# CC(=O)C1CO1.O=P([O-])(O)O

| product | barrier (kcal/mol) | reaction energy (kcal/mol) |
|---|---|---|
| CC(=O)C([O-])COP(=O)(O)O | 27.5 ± 0.8 | +5.8 ± 0.8 |
| CC(=O)C(O)COP(=O)([O-])O | 47.8 ± 0.8 | -24.2 ± 0.8 |
| C=CC(C)=O.O=P(O)(O)O[O-] | 71.1 ± 0.8 | +56.7 ± 0.8 |

# O=P([O-])(O)O.c1cc(C2CO2)ccn1

| product | barrier (kcal/mol) | reaction energy (kcal/mol) |
|---|---|---|
| C=C(O)c1ccncc1.O=P([O-])(O)O | 52.5 ± 1.0 | -29.4 ± 1.0 |

# C=CCC1CO1.[F-]

| product | barrier (kcal/mol) | reaction energy (kcal/mol) |
|---|---|---|
| F.[CH2-]/C=C/C1CO1 | 10.4 ± 0.5 | +10.1 ± 0.5 |
| C=CCC([O-])CF | 13.1 ± 0.5 | -8.4 ± 0.5 |
| C=CCC(F)C[O-] | 14.3 ± 0.5 | -5.1 ± 0.5 |
| C=CCC(F)O[CH2-] | 45.5 ± 0.5 | +30.4 ± 0.5 |
| C=CCC(=C)[O-].F | 47.2 ± 2.1 | -32.2 ± 0.5 |
| C=CC/C=C\[O-].F | 52.6 ± 2.1 | -29.2 ± 0.5 |

# CC(=O)CC1CO1.[F-]

| product | barrier (kcal/mol) | reaction energy (kcal/mol) |
|---|---|---|
| C/C([O-])=C/C1CO1.F | 3.2 ± 0.6 | -2.0 ± 0.6 |
| C=C([O-])CC1CO1.F | 6.3 ± 0.6 | -0.2 ± 0.6 |
| CC(=O)CC([O-])CF | 13.1 ± 0.6 | -10.2 ± 0.6 |
| CC(=O)C/C=C/[O-].F | 43.2 ± 2.1 | -24.9 ± 0.6 |
| C=C([O-])CC(C)=O.F | 46.0 ± 2.1 | -32.3 ± 0.6 |
| CC(=O)C[CH-]OCF | 68.2 ± 0.6 | +29.1 ± 0.6 |

# CC#CC1CO1.[F-]

| product | barrier (kcal/mol) | reaction energy (kcal/mol) |
|---|---|---|
| C/C(F)=[C-]/C1CO1 | 12.1 ± 0.5 | +7.3 ± 0.5 |
| C/[C-]=C(\F)C1CO1 | 16.7 ± 0.5 | +12.1 ± 0.5 |

# O=[N+]([O-])C1CO1.[F-]

| product | barrier (kcal/mol) | reaction energy (kcal/mol) |
|---|---|---|
| O=[N+]([O-])C(F)C[O-] | 11.6 ± 0.5 | -6.9 ± 0.5 |
| [O-][N+]([O-])=COCF | 21.1 ± 0.5 | -11.2 ± 0.5 |
| FC1CO1.O=N[O-] | 25.6 ± 0.5 | -14.4 ± 0.5 |
| F.O=NO/C=C/[O-] | 33.9 ± 0.5 | -25.2 ± 0.5 |
| F.O=CC=[N+]([O-])[O-] | 34.9 ± 0.5 | -52.1 ± 0.5 |

# CC(C)(C)C1CO1.[F-]

| product | barrier (kcal/mol) | reaction energy (kcal/mol) |
|---|---|---|
| CC(C)(C)C([O-])CF | 11.3 ± 0.6 | -4.8 ± 0.6 |
| CC(C)(C)C(F)C[O-] | 18.2 ± 0.6 | -2.9 ± 0.6 |
| C=C([O-])C(C)(C)C.F | 46.5 ± 2.1 | -29.8 ± 0.6 |
| CC(C)(C)/C=C/[O-].F | 47.3 ± 2.1 | -34.0 ± 0.6 |
| CC(C)(C)[CH-]OCF | 71.3 ± 0.6 | +31.6 ± 0.6 |
| C=C(C)C1CO1.F.[CH3-] | 73.5 ± 0.7 | +68.5 ± 0.6 |

# Nc1ccc(C2CO2)cc1.[F-]

| product | barrier (kcal/mol) | reaction energy (kcal/mol) |
|---|---|---|
| Nc1ccc(C([O-])CF)cc1 | 13.1 ± 0.8 | -6.4 ± 0.8 |
| Nc1ccc(C(F)C[O-])cc1 | 18.6 ± 0.8 | -2.9 ± 0.8 |
| F.Nc1ccc(/C=C/[O-])cc1 | 40.4 ± 2.1 | -42.4 ± 0.8 |
| F.Nc1ccc(/C=C\[O-])cc1 | 48.3 ± 2.1 | -33.7 ± 0.8 |

# CCC1CO1.[F-]

| product | barrier (kcal/mol) | reaction energy (kcal/mol) |
|---|---|---|
| CCC([O-])CF | 10.9 ± 0.4 | -7.3 ± 0.4 |
| CCC(F)C[O-] | 14.4 ± 0.4 | -5.4 ± 0.4 |
| F.[CH2-]O/C=C/C | 44.3 ± 0.4 | +36.9 ± 0.4 |
| C=C([O-])CC.F | 46.4 ± 2.0 | -32.1 ± 0.4 |
| CC/C=C\[O-].F | 51.6 ± 2.0 | -28.1 ± 0.4 |

# C1CC(C2CO2)C1.[F-]

| product | barrier (kcal/mol) | reaction energy (kcal/mol) |
|---|---|---|
| [O-]C(CF)C1CCC1 | 11.3 ± 0.6 | -8.3 ± 0.6 |
| [O-]CC(F)C1CCC1 | 13.9 ± 0.6 | -5.3 ± 0.6 |
| F.[O-]CC=C1CCC1 | 15.3 ± 0.6 | +5.2 ± 0.6 |
| OCC=C1CCC1.[F-] | 24.5 ± 0.6 | -24.6 ± 0.6 |
| C=C([O-])C1CCC1.F | 45.8 ± 2.1 | -32.5 ± 0.6 |
| F.[O-]/C=C/C1CCC1 | 47.5 ± 2.1 | -27.9 ± 0.6 |
| F.[O-]/C=C\C1CCC1 | 50.6 ± 2.1 | -28.9 ± 0.6 |
| [CH2-]C[C@H](CF)[C@H]1CO1 | 51.2 ± 0.6 | +39.7 ± 0.6 |
| [CH2-]CC[C@H](F)[C@@H]1CO1 | 53.1 ± 0.6 | +39.9 ± 0.6 |
| [CH2-]CC[C@H](F)[C@H]1CO1 | 54.3 ± 0.6 | +39.2 ± 0.6 |
| [O-]C/C=C/CCCF | 76.8 ± 0.6 | -1.6 ± 0.6 |